Calculated barriers (gas phase, electronic energies; relative to separate molecules; closed-shell steps only; machine-learned potential)

From C=CCCl.O=P(O)(O)O
- C=CCO[P+](O)(O)O.[Cl-]: Ea = 19.5 ± 0.6 kcal/mol
- O=P(O)(O)OCCCCl: Ea = 32.7 ± 0.6 kcal/mol  (addition)
- CC(CCl)OP(=O)(O)O: Ea = 42.8 ± 0.7 kcal/mol  (addition)
- OP(O)(O)(O)/C=C/CCl: Ea = 54.2 ± 0.6 kcal/mol  (addition)
- O[PH](O)(O)OC/C=C\Cl: Ea = 78.8 ± 0.8 kcal/mol  (addition)

From C=CO.N#C/C=C/CCl
- N#CCC(CCl)CC=O: Ea = 24.9 ± 0.6 kcal/mol  (addition)
- N#CC(CC=O)CCCl: Ea = 32.0 ± 0.6 kcal/mol  (addition)
- O[C@H]1CN=C=C[C@H]1CCl: Ea = 41.7 ± 0.7 kcal/mol  ([4+2] cycloaddition)

From CC1(S)C=C1S.O=C=C/C=N\S
- C[C@]1(S)[C@H](N(S)C=C=C=O)[C@H]1S: Ea = 48.2 ± 0.9 kcal/mol  (addition)

From COC(=O)/C=C/CCl.O=[O+][O-]
- COC(=O)[C@H]1OOO[C@@H]1CCl: Ea = 3.9 ± 0.8 kcal/mol  ([3+2] cycloaddition)
- COC(=O)/C(=C/CCl)OOO: Ea = 37.2 ± 2.1 kcal/mol  (addition)

From C1=CCC=C1.C=CCCl
- ClC[C@H]1C[C@H]2C=C[C@@H]1C2: Ea = 17.0 ± 0.6 kcal/mol  ([4+2] cycloaddition)
- ClC[C@H]1C[C@@H]2C=C[C@H]1C2: Ea = 18.7 ± 0.6 kcal/mol  ([4+2] cycloaddition)
- CC(CCl)C1C=CC=C1: Ea = 29.4 ± 0.6 kcal/mol  (addition)
- ClCCCC1C=CC=C1: Ea = 30.6 ± 0.6 kcal/mol  (addition)
- Cl/C=C\CC1C=CCC1: Ea = 34.9 ± 0.6 kcal/mol  (addition)
- Cl/C=C/CC1C=CCC1: Ea = 36.0 ± 0.6 kcal/mol  (addition)

From BC.[SiH3]/C=C/CCl
- B[C@H]([SiH3])[C@H](C)CCl: Ea = 14.6 ± 0.5 kcal/mol
- B[C@H](CCl)[C@H](C)[SiH3]: Ea = 16.0 ± 0.5 kcal/mol
- B/C(=C\[SiH3])CCl.C: Ea = 27.5 ± 0.5 kcal/mol

From C1CB2N=C2C1.CC[SiH2]CCl
- CC[Si@H](CCl)[C@H]1CCCB=N1: Ea = 7.5 ± 0.8 kcal/mol

From C=CC(F)CSCC
- C=C/C=C/SCC.F: Ea = 61.4 ± 0.6 kcal/mol  (loss of hydrogen fluoride)
- C=C.C=CC(F)CS: Ea = 70.9 ± 0.6 kcal/mol  (loss of ethylene)
- C=C=CCSCC.F: Ea = 75.8 ± 0.6 kcal/mol  (loss of hydrogen fluoride)
- FC1CCCCSC1: Ea = 99.7 ± 0.6 kcal/mol

From CC/C=C\CCl.S
- CCCC(S)CCl: Ea = 46.3 ± 0.5 kcal/mol  (addition)
- CCC(S)CCCl: Ea = 47.1 ± 0.5 kcal/mol  (addition)

From CPC1=NOCC1C
- C/P=C1/NOCC1C: Ea = 50.9 ± 0.6 kcal/mol  ([1,3] hydrogen shift)
- CPC(=N)C(C)C=O: Ea = 53.9 ± 2.1 kcal/mol
- CP[N+]#CC(C)C[O-]: Ea = 56.6 ± 0.6 kcal/mol
- CPC(N=O)=C(C)C: Ea = 78.8 ± 0.6 kcal/mol
- C=C(C)C(N=O)PC: Ea = 83.1 ± 0.6 kcal/mol
- CC/C=C(\N=O)PC: Ea = 89.7 ± 0.6 kcal/mol
- CCCON=C=PC: Ea = 92.0 ± 0.6 kcal/mol

From Br.Fc1ccc(/C=C/CCl)cc1
- Fc1ccc(C(Br)CCCl)cc1: Ea = 30.9 ± 0.9 kcal/mol  (addition)
- FC1=CC/C(=C\C(Br)CCl)C=C1: Ea = 31.1 ± 0.9 kcal/mol  (addition)
- Fc1ccc(CC(Br)CCl)cc1: Ea = 38.5 ± 0.8 kcal/mol  (addition)
- FC1=CC=C(/C=C/CCl)C(Br)C1: Ea = 40.6 ± 0.9 kcal/mol  (addition)
- F[C@@]1(Br)C=C[C@@H](/C=C/CCl)C=C1: Ea = 41.4 ± 0.9 kcal/mol  (addition)
- F[C@H]1C=CC(/C=C/CCl)=C[C@@H]1Br: Ea = 49.8 ± 0.9 kcal/mol  (addition)

From CS.O/C=C/CCl
- CSC(O)CCCl: Ea = 40.8 ± 0.5 kcal/mol  (addition)
- CSC(CO)CCl: Ea = 51.1 ± 0.5 kcal/mol  (addition)